Loss of methanol: 12 computed examples (electronic energies, gas phase; closed-shell steps only; machine-learned potential)

barrier in kcal/mol
CC[C@]1(S)N[C@]1(N)OC>>CCC1(S)N=C1N.CO  59.6 ± 0.6
CON(C)C(C)CN>>C/N=C(/C)CN.CO  60.0 ± 0.6
COC(N)(O)P(C)C>>CO.CP(C)C(N)=O  33.0 ± 0.6
COC(C)(C)C(C)Br>>C=C(C)C(C)Br.CO  65.0 ± 0.6
COC(C)/C=C/CS>>CC=C=CCS.CO  78.4 ± 0.6
CCC(/C=C\OC)OC>>CCC=C=COC.CO  75.7 ± 0.4
CO[C@H](O)[C@@H](C)CC(=N)CN>>CC(C=O)CC(=N)CN.CO  49.8 ± 0.8
COC1(O)C=C(C)OC1>>CC1=CC(=O)CO1.CO  38.6 ± 0.4
CC(=O)C(C)(O)CO>>CC(=O)C(C)=O.CO  104.4 ± 0.3
COCCCCCF>>C=CCCCF.CO  72.5 ± 0.6
CON(C)C(C)CN>>C/N=C(\C)CN.CO  59.0 ± 0.6
COC(C)/C=C/CS>>C=C/C=C/CS.CO  72.9 ± 0.6